Calculated relative energies of isomers, kcal/mol (electronic energies, gas phase; best shapes found; ±0.5 kcal/mol)

O=C1CCCC1[SiH3] < OC1=CCCC1[SiH3] < O=C=CCCC[SiH3] < C=C/C(O)=C/C[SiH3] < [OH+]=C1CCCC1[SiH2-]
0.0, 12.8, 23.5, 24.8, 41.6

CS(=O)C1C=CCC1 < C[S+](O)[C-]1C=CCC1 < [CH2-][S+](O)C1C=CCC1 < C=CCCC#S(C)=O
0.0, 25.5, 27.3, 67.8